Computed activation energies (electronic energies, gas phase; machine-learned potential, ±0.7 kcal/mol)

Reactant: [BH3-][N+]#CC/C=C\O
Product: O/C=C\CC1=[NH+][BH2-]1
Barrier: 46.6 kcal/mol

Reactant: [BH3-][N+]#CC/C=C\O
Product: C=CC=O.[BH3-][N+]#C
Barrier: 49.0 kcal/mol

Reactant: [BH3-][N+]#CC/C=C\O
Product: [OH+]=CC1[BH2-]N[C]C1
Barrier: 55.1 kcal/mol

Reactant: [BH3-][N+]#CC/C=C\O
Product: [BH3-]/[NH+]=C1\CC1C=O
Barrier: 60.1 kcal/mol

Reactant: [BH3-][N+]#CC/C=C\O
Product: BN1[C]CC1CO
Barrier: 93.8 kcal/mol

---

Reactant: CC(CN)(SC(N)=O)C(O)=S
Product: CC(CN)(SC(N)=O)C(=O)S
Barrier: 32.8 kcal/mol

Reactant: CC(CN)(SC(N)=O)C(O)=S
Product: C[C@@]1(SC(N)=O)CN[C@@]1(O)S
Barrier: 46.2 kcal/mol

Reactant: CC(CN)(SC(N)=O)C(O)=S
Product: C[C@@]1(C(O)=S)CN[C@@](N)(O)S1
Barrier: 49.0 kcal/mol

Reactant: CC(CN)(SC(N)=O)C(O)=S
Product: CC(CN)(SC(=N)O)C(O)=S
Barrier: 50.6 kcal/mol

Reactant: CC(CN)(SC(N)=O)C(O)=S
Product: C=C(CN)C(O)=S.NC(O)=S
Barrier: 51.4 kcal/mol

Reactant: CC(CN)(SC(N)=O)C(O)=S
Product: CC(S)(CN)C(O)=S.N=C=O
Barrier: 53.9 kcal/mol

---

Reactant: CC(C)=N/C(O)=N\CO
Product: CC(C)/N=C(O)\N=C/O
Barrier: 35.0 kcal/mol

Reactant: CC(C)=N/C(O)=N\CO
Product: CC(C)=NC(=O)NCO
Barrier: 36.2 kcal/mol

Reactant: CC(C)=N/C(O)=N\CO
Product: C=O.CC(C)=NC(=N)O
Barrier: 49.3 kcal/mol